[R]C1CN1 with vinyl alcohol (addition): calculated barriers for 10 substituents R (gas phase, no zero-point energy; relative to separate molecules; closed-shell steps only; lowest routes found; machine-learned potential, ±3 kJ/mol)

R = hydroxy: C=CO.OC1CN1 → OCCN1CC1O

barrier, kJ/mol
C=CO.C[Si](C)(C)C1CN1 → C[Si](C)(C)C1CN1CCO: 243
C1CN1.C=CO → OCCN1CC1: 246
C=CO.CP(C)C1CN1 → CP(C)C1CN1CCO: 248
C=CO.OCCC1CN1 → OCCC1CN1CCO: 257
C=CO.ClCC1CN1 → OCCN1CC1CCl: 257
C=CO.N#CC1CN1 → N#CC1CN1CCO: 282
C=CO.OC1CN1 → OCCN1CC1O: 282
C=CO.FC1CN1 → OCCN1CC1F: 285
C=CO.OB(O)C1CN1 → OCCN1CC1B(O)O: 303
C1N[C@@H]1[C@H]1CO1.C=CO → OCCN1C[C@H]1[C@H]1CO1: 342